Computed reactions and barriers (electronic energies, gas phase; products apart; closed-shell steps only; machine-learned potential)

N=C(CCl)C(=[NH:1])[OH:2] → N=C(CCl)C([NH2:1])=[O:2] ([1,3] hydrogen shift): broken O2–H3; formed N1–H3; ΔE -62 ± 2 kJ/mol; activation energy 148 ± 2 kJ/mol

N=[C:1](O)[C:2](=N)[CH2:3][Cl:4] → N=[C:1](O)[CH2:3][C:2](=N)[Cl:4] (rearrangement): broken C1–C2, C3–Cl4; formed C1–C3, C2–Cl4; ΔE -19 ± 2 kJ/mol; activation energy 366 ± 2 kJ/mol

N=[C:1]([OH:2])[C:3](=N)CCl → N=[C:1]=[O:2].N=[CH:3]CCl (loss of isocyanic acid): broken C1–C3, O2–H4; formed C3–H4; ΔE 32 ± 2 kJ/mol; activation energy 369 ± 2 kJ/mol

CC(=N)/C(C)=[CH:1]/[SiH2:2][SH:3] → CC(=N)C(C)=[CH2:1].[SiH2:2]=[S:3] (fragmentation): broken C1–Si2, S3–H4; formed C1–H4; ΔE 115 ± 2 kJ/mol; activation energy 193 ± 2 kJ/mol

CC(=N)/[C:1](C)=[CH:2]/[SiH2][SH:3] → CC(=N)[C@H:1](C)[C@H:2]1[SiH2][S:3]1 (rearrangement): broken S3–H4; formed C1–H4, C2–S3; ΔE 40 ± 2 kJ/mol; activation energy 237 ± 2 kJ/mol

CC(/C(C)=C/[SiH2:2]S)=[NH:1] → CC(/C=[SiH:2]/S)=C(\C)[NH2:1] ([1,5] hydrogen shift): broken Si2–H3; formed N1–H3; ΔE 93 ± 2 kJ/mol; activation energy 262 ± 2 kJ/mol

C[C:1](=[NH:2])/[C:3](C)=C/[SiH2]S → C/[CH:3]=C\[SiH2]S.C[C:1]#[N:2] (fragmentation): broken C1–C3, N2–H4; formed C3–H4; ΔE 40 ± 2 kJ/mol; activation energy 424 ± 3 kJ/mol

C/C(=C\[SiH2]S)[C:2]([CH3:1])=[NH:3] → C/C(=C\[SiH2]S)[C:2]#[N:3].[CH4:1] (loss of methane): broken C1–C2, N3–H4; formed C1–H4; ΔE 28 ± 2 kJ/mol; activation energy 426 ± 2 kJ/mol

C[C:1](=[NH:2])/[C:3](C)=[CH:4]/[SiH2]S → C[C@@H:1]1[N:2]2[C@:3]1(C)[C@H:4]2[SiH2]S (rearrangement): broken N2–H5; formed C1–H5, N2–C3, N2–C4; ΔE 138 ± 2 kJ/mol; activation energy 427 ± 10 kJ/mol

CCC1=[C:1]=C([OH:2])CNC1 → CCC1=[CH:1]C(=[O:2])CNC1 ([1,3] hydrogen shift): broken O2–H3; formed C1–H3; ΔE -202 ± 3 kJ/mol; activation energy 102 ± 3 kJ/mol

CC[C:1]1=C=C(O)[CH2:2][NH:3][CH2:4]1 → CC[C:1]#CC(O)=[CH2:2].[NH:3]=[CH2:4] (retro-[4+2] cycloaddition): broken C1–C4, C2–N3; ΔE 56 ± 3 kJ/mol; activation energy 192 ± 3 kJ/mol

CC[C:1]1=C=C(O)C[NH:2][CH2:3]1 → CC[CH:1]=C=C(O)C[N:2]=[CH2:3] (rearrangement): broken C1–C3, N2–H4; formed C1–H4; ΔE -11 ± 3 kJ/mol; activation energy 235 ± 3 kJ/mol

CC[C:1]1=[C:2]=C(O)C[NH:3]C1 → CC[C:1]12C[N:3]1CC(O)=[CH:2]2 (rearrangement): broken N3–H4; formed C1–N3, C2–H4; ΔE -98 ± 3 kJ/mol; activation energy 300 ± 3 kJ/mol

CCC1=C=[C:1]([OH:2])[CH2:3]NC1 → CCC(=C=[C:1]=[O:2])CN[CH3:3] (rearrangement): broken C1–C3, O2–H4; formed C3–H4; ΔE -36 ± 3 kJ/mol; activation energy 348 ± 3 kJ/mol

CCC(C)C[CH2:1]C(N)=[NH:2] → CCC(C)C[CH:1]=C(N)[NH2:2] ([1,3] hydrogen shift): broken C1–H3; formed N2–H3; ΔE 36 ± 3 kJ/mol; activation energy 272 ± 3 kJ/mol

CCC(C)CC[C:1](=[NH:2])[NH2:3] → CCC(C)CC[C:1]#[N:2].[NH3:3] (loss of ammonia): broken C1–N3, N2–H4; formed N3–H4; ΔE 31 ± 3 kJ/mol; activation energy 278 ± 3 kJ/mol

CC(CC[C:2](=N)[NH2:3])[CH2:1]C → C[C@@H]1CC[C:2](=N)[C@H:1]1C.[NH3:3] (loss of ammonia): broken C1–H4, C2–N3; formed C1–C2, N3–H4; ΔE 27 ± 3 kJ/mol; activation energy 368 ± 3 kJ/mol

CCC(C)C[CH2:1][C:2](=N)[NH2:3] → CCC(C)C[CH3:1].N=[C:2]=[NH:3] (fragmentation): broken C1–C2, N3–H4; formed C1–H4; ΔE 91 ± 3 kJ/mol; activation energy 414 ± 3 kJ/mol

COC(=O)[C:1](C[SH:3])=[O:2] → COC(=O)[C:1]1([OH:2])C[S:3]1 (rearrangement): broken S3–H4; formed C1–S3, O2–H4; ΔE 20 ± 2 kJ/mol; activation energy 176 ± 2 kJ/mol

COC(=O)C(=[O:1])[CH2:2]S → COC(=O)/C([OH:1])=[CH:2]\S ([1,3] hydrogen shift): broken C2–H3; formed O1–H3; ΔE 10 ± 2 kJ/mol; activation energy 293 ± 2 kJ/mol

CO[C:1](=O)[C:2](=O)[CH2:3][SH:4] → CO[C:1](=O)[CH2:3][C:2](=O)[SH:4] (rearrangement): broken C1–C2, C3–S4; formed C1–C3, C2–S4; ΔE -48 ± 2 kJ/mol; activation energy 378 ± 2 kJ/mol

COC(=O)[C:1](=O)[CH2:2][SH:3] → COC(=O)[CH:1]=O.[CH2:2]=[S:3] (fragmentation): broken C1–C2, S3–H4; formed C1–H4; ΔE 138 ± 2 kJ/mol; activation energy 487 ± 2 kJ/mol

C#CC(=C)/C(C)=[N:1]/[CH:2](C)[NH2:3] → C#CC(=C)C(C)=[NH:1].C[CH:2]=[NH:3] (fragmentation): broken N1–C2, N3–H4; formed N1–H4; ΔE 50 ± 3 kJ/mol; activation energy 378 ± 3 kJ/mol